Calculated relative energies of isomers, kcal/mol (electronic energies, gas phase; best shapes found; ±0.6 kcal/mol)

| isomer | energy |
|---|---|
| CC/C=C\C(C)N=C=O | 0.0 |
| CC[C@@H]1[C@H](C)[C@H]1N=C=O | 7.1 |
| C/C=C/C(CC)OC#N | 21.1 |